Calculated start, saddle point and product (gas phase, no zero-point energy; from a machine-learned potential, ±2 kJ/mol)

NCPCCCO → C=PCCCO.N (loss of ammonia)

Start (Å)
N 1.47 -2.54 0.29
C 1.33 -1.99 -1.06
P 0.04 -0.68 -1.21
C 0.59 0.49 0.11
C -0.28 1.74 0.18
C -1.70 1.43 0.59
O -2.38 2.66 0.77
H 1.82 -1.84 0.92
H 2.15 -3.29 0.29
H 2.25 -1.56 -1.47
H 1.03 -2.79 -1.73
H -0.95 -1.37 -0.48
H 1.61 0.77 -0.15
H 0.62 0.00 1.08
H 0.14 2.44 0.91
H -0.29 2.25 -0.78
H -1.70 0.85 1.52
H -2.19 0.83 -0.18
H -3.30 2.48 0.97

Saddle point (Å), 200 kJ/mol above the start
N 0.87 -2.59 0.24
C 1.44 -1.87 -0.98
P 0.08 -0.63 -1.31
C 0.70 0.70 -0.14
C -0.30 1.85 -0.03
C -1.59 1.44 0.63
O -2.38 2.60 0.81
H 1.33 -2.32 1.10
H 0.87 -3.61 0.17
H 2.42 -1.46 -0.75
H 1.53 -2.59 -1.78
H -0.16 -1.97 0.04
H 1.64 1.09 -0.54
H 0.91 0.32 0.86
H 0.14 2.67 0.55
H -0.52 2.25 -1.03
H -1.37 0.97 1.60
H -2.11 0.70 0.02
H -3.25 2.33 1.12

Product (Å), 48 kJ/mol from the start
N 1.43 -3.84 0.89
C 0.95 -1.52 -1.59
P -0.31 -0.53 -1.19
C 0.46 0.65 0.02
C -0.13 2.06 -0.06
C -1.57 2.10 0.41
O -2.02 3.45 0.30
H 1.04 -2.91 0.91
H 1.50 -4.16 1.85
H 1.96 -1.43 -1.20
H 0.78 -2.33 -2.29
H 0.73 -4.43 0.44
H 1.54 0.68 -0.16
H 0.31 0.25 1.03
H 0.45 2.74 0.54
H -0.10 2.43 -1.09
H -1.62 1.77 1.46
H -2.19 1.43 -0.18
H -2.95 3.47 0.50

Changing bonds at start, saddle and product (Å; atoms numbered as listed): N1-C2 1.46, 1.52, 3.43; P3-H12 1.41, 1.91, 4.36; N1-H12 2.80, 1.22, 1.01